Lowest calculated barriers found (gas phase, no zero-point energy; products apart; closed-shell steps only; from a machine-learned potential)

From CC(C)(C)/C=N/C(=O)CC#N

| product | barrier (kcal/mol) | reaction energy (kcal/mol) |
|---|---|---|
| C=C=NC(N=C=O)C(C)(C)C | 38 ± 1 | +16 ± 1 |
| CC(C)(C)/C=N/C(O)=C\C#N | 60 ± 1 | +7 ± 1 |
| CC(C)(C)/C=N/C(=O)C1C=N1 | 83 ± 2 | +41 ± 1 |
| CC(C)(C)/C=N/C(=O)C=C=N | 85 ± 1 | +20 ± 1 |

* * *

From N#Cc1ccc(CC(=O)/N=C/Br)cc1

| product | barrier (kcal/mol) | reaction energy (kcal/mol) |
|---|---|---|
| N#CBr.N#Cc1ccc(CC=O)cc1 | 78 ± 1 | +23 ± 1 |
| N#CC1=CC=C2CC3=N[C@@H](Br)[C@@H]1[C@@H]2O3 | 90 ± 1 | +58 ± 1 |
| N#Cc1ccc2c(c1)O/C(=N\CBr)C2 | 93 ± 1 | -3 ± 1 |

* * *

From COC(=O)CC(=O)/N=C/S(C)=O

| product | barrier (kcal/mol) | reaction energy (kcal/mol) |
|---|---|---|
| CSO.[C-]#[N+]C(=O)CC(=O)OC | 38 ± 1 | +21 ± 1 |
| COC(=O)CC=O.CS(=O)C#N | 76 ± 1 | +21 ± 1 |

* * *

From CC(=O)/C=N/C(=O)CC(N)=O

| product | barrier (kcal/mol) | reaction energy (kcal/mol) |
|---|---|---|
| C=C(N)OC(N=C=O)C(C)=O | 38 ± 1 | +20 ± 1 |
| CC(=O)/C=N/C(=O)/C=C(\N)O | 54 ± 1 | +8 ± 1 |
| CC(=O)/C=N/C(O)=C\C(N)=O | 61 ± 1 | +11 ± 1 |
| C=C(O)/C=N/C(=O)CC(N)=O | 72 ± 1 | +3 ± 1 |
| CC(=O)/C=N/C(C)=O.N=C=O | 84 ± 1 | +15 ± 1 |

* * *

From O=C(O)C/C=N\C(=O)Cc1ccccc1

| product | barrier (kcal/mol) | reaction energy (kcal/mol) |
|---|---|---|
| O=C(O)C[C@@H]1[C@H]2C=C[C@@H]3C(=C2)CC(=O)N31 | 58 ± 1 | +45 ± 1 |
| O=C(O)CC1N=C(O)Cc2ccccc21 | 88 ± 1 | -17 ± 1 |

* * *

From CC(=O)/N=C/[N+](=O)[O-]

| product | barrier (kcal/mol) | reaction energy (kcal/mol) |
|---|---|---|
| CC(=O)/N=C/ON=O | 45 ± 1 | -11 ± 1 |